Computed barriers for different R in [R]CCCCl (loss of hydrogen chloride) (gas phase, electronic energies; products apart; closed-shell steps only; lowest routes found)

R = acetamido: CC(=O)NCCCCl → C=CCNC(C)=O.Cl

R,barrier / kcal/mol,reaction energy / kcal/mol
hydroxymethyl,56.9 ± 0.4,18.3 ± 0.4
dihydroxyboryl,58.1 ± 0.5,15.4 ± 0.5
2-oxopropyl,58.6 ± 0.6,18.9 ± 0.6
trimethylsilyl,59.3 ± 0.6,17.8 ± 0.6
tert-butyl,59.3 ± 0.6,18.4 ± 0.6
amino,59.5 ± 0.3,19.9 ± 0.3
isopropyl,59.6 ± 0.5,18.6 ± 0.5
aminomethyl,59.7 ± 0.4,18.6 ± 0.4
dimethylamino,59.9 ± 0.5,19.1 ± 0.5
dimethylphosphino,59.9 ± 0.5,17.9 ± 0.5
methyl,60.3 ± 0.3,19.1 ± 0.4
cyclopropyl,60.4 ± 0.5,19.3 ± 0.5
silyl,60.4 ± 0.3,18.0 ± 0.3
oxiranyl,60.5 ± 0.5,19.5 ± 0.5
benzyl,60.5 ± 0.8,19.1 ± 0.8
carbamoyl,60.6 ± 0.5,20.4 ± 0.5
acetyl,60.6 ± 0.5,21.0 ± 0.5
H,60.7 ± 0.3,18.9 ± 0.3
isopropenyl,60.7 ± 0.5,19.4 ± 0.5
cyclobutyl,60.8 ± 0.6,19.1 ± 0.6
ethyl,60.9 ± 0.4,19.0 ± 0.4
propargyl,61.0 ± 0.5,19.5 ± 0.5
2-hydroxyethyl,61.0 ± 0.5,18.5 ± 0.5
methylsulfonyl,61.0 ± 0.6,18.9 ± 0.6
fluoromethyl,61.0 ± 0.4,19.6 ± 0.4
allyl,61.1 ± 0.5,19.4 ± 0.5
4-methoxyphenyl,61.1 ± 0.8,20.3 ± 0.8
methylthio,61.2 ± 0.4,18.1 ± 0.4
4-(trifluoromethyl)phenyl,61.2 ± 1.0,19.2 ± 1.0
formyl,61.3 ± 0.4,20.8 ± 0.4
mercapto,61.4 ± 0.4,19.4 ± 0.3
vinyl,61.4 ± 0.4,19.8 ± 0.4
methoxycarbonyl,61.5 ± 0.6,20.9 ± 0.6
acetamido,61.7 ± 0.6,20.6 ± 0.6
phenyl,61.8 ± 0.7,20.2 ± 0.7
4-methylphenyl,62.1 ± 0.8,20.2 ± 0.8
cyanomethyl,62.1 ± 0.5,19.7 ± 0.5
4-chlorophenyl,62.3 ± 0.8,20.1 ± 0.8
carboxymethyl,62.3 ± 0.6,19.5 ± 0.6
trifluoromethyl,62.4 ± 0.6,19.6 ± 0.6
methoxy,62.4 ± 0.4,21.0 ± 0.4
hydroxy,62.5 ± 0.4,20.2 ± 0.3
propynyl,62.6 ± 0.5,20.1 ± 0.5
difluoromethyl,62.6 ± 0.5,19.1 ± 0.5
4-fluorophenyl,62.7 ± 0.8,20.1 ± 0.8
2-thienyl,62.8 ± 0.6,19.9 ± 0.6
bromo,62.9 ± 0.3,19.9 ± 0.3
ethynyl,63.0 ± 0.4,20.1 ± 0.4
acetoxy,63.0 ± 0.6,20.5 ± 0.6
2-furyl,63.0 ± 0.6,20.6 ± 0.6
fluoro,63.2 ± 0.4,20.6 ± 0.3
methoxymethyl,63.7 ± 0.5,19.7 ± 0.5
trifluoromethoxy,64.0 ± 0.7,20.8 ± 0.6
cyano,64.6 ± 0.4,19.9 ± 0.4